Isomers by computed energy, kcal/mol (electronic energies, gas phase; best shapes found; ±0.7 kcal/mol)

c1cc([CH+]C2CC2)ccn1 < C=C[CH+]Cc1ccncc1 < C=CC[CH+]c1ccncc1 < C1=[N+]=CCC([C@@H]2[C@H]3C[C@H]32)=C1 < C1=c2cc[n+](cc2)=CCC1 < C1#[N+]C=C/C(=C/C2CC2)C1
0.0, 5.6, 6.5, 36.6, 43.4, 44.8